Computed reactions, easiest found (gas phase, electronic energies; reactants and products apart; closed-shell steps only; from a machine-learned potential)

**CC(=O)SCOC(F)(F)F**
1. C=S.CC(=O)OC(F)(F)F; reaction energy 19.3 ± 0.7 kcal/mol; Ea = 53.2 ± 0.7 kcal/mol
2. CC(=S)OCOC(F)(F)F; reaction energy 9.3 ± 0.7 kcal/mol; Ea = 60.1 ± 0.7 kcal/mol  ([1,3] shift of a group)
3. C=C(O)SCOC(F)(F)F; reaction energy 19.4 ± 0.7 kcal/mol; Ea = 72.2 ± 0.7 kcal/mol  ([1,3] hydrogen shift)
**COP(=O)(OC)OCS(C)(=O)=O**
1. COP(=O)(OC)OC=S(C)(=O)O; reaction energy 48.6 ± 0.9 kcal/mol; Ea = 62.1 ± 0.8 kcal/mol  ([1,3] hydrogen shift)
2. C=O.CO[PH](=O)OCS(C)(=O)=O; reaction energy 48.3 ± 0.8 kcal/mol; Ea = 97.9 ± 0.9 kcal/mol  (loss of formaldehyde)
**O=CO.c1c[nH]c(C2CC2)c1**
1. O=COC1(C2CC2)CC=CN1; reaction energy 5.7 ± 0.8 kcal/mol; Ea = 24.9 ± 0.8 kcal/mol  (addition)
2. O=COC1CC=C(C2CC2)N1; reaction energy 3.3 ± 0.8 kcal/mol; Ea = 29.2 ± 0.8 kcal/mol  (addition)
3. O[C@@H]1O[C@H]2C=C[C@]1(C1CC1)N2; reaction energy 25.2 ± 0.8 kcal/mol; Ea = 39.0 ± 0.8 kcal/mol  ([4+2] cycloaddition)
4. OC(O)C1C=NC(C2CC2)=C1; reaction energy 14.4 ± 0.8 kcal/mol; Ea = 44.7 ± 0.8 kcal/mol  (addition)
5. O.O=Cn1cccc1C1CC1; reaction energy 1.4 ± 0.8 kcal/mol; Ea = 58.9 ± 0.8 kcal/mol
**C/C=C(/O)Br.COC(P)OC**
1. CCC(O)(Br)PC(OC)OC; reaction energy -29.4 ± 0.8 kcal/mol; Ea = 44.7 ± 2.1 kcal/mol  (addition)
**CC#CCC(=O)SCC(=O)OC**
1. CC#C/C=C1\OC(O)(OC)CS1; reaction energy 20.1 ± 0.8 kcal/mol; Ea = 50.3 ± 0.8 kcal/mol
2. CC#C/C=C(/O)SCC(=O)OC; reaction energy 16.8 ± 0.8 kcal/mol; Ea = 66.2 ± 0.8 kcal/mol  ([1,3] hydrogen shift)
3. COC(=O)CSC1C=C=C(C)O1; reaction energy 47.2 ± 0.8 kcal/mol; Ea = 77.3 ± 0.8 kcal/mol
4. COC(=O)CSC(=O)CC1=CC1; reaction energy 24.4 ± 0.8 kcal/mol; Ea = 87.7 ± 2.2 kcal/mol
**OC/[O+]=C\Cc1ccccc1**
1. OCOC[CH+]c1ccccc1; reaction energy 11.7 ± 0.5 kcal/mol; Ea = 21.0 ± 0.5 kcal/mol  ([1,2] hydrogen shift)
2. c1ccc(C2C[OH+]CO2)cc1; reaction energy 7.9 ± 0.5 kcal/mol; Ea = 29.7 ± 0.5 kcal/mol
3. [OH+]=COCCc1ccccc1; reaction energy -16.6 ± 0.5 kcal/mol; Ea = 44.2 ± 0.4 kcal/mol  ([1,3] hydrogen shift)